Ring closure (ring of 5), calculated (gas phase, electronic energies)

(reaction energy; eV)
C=C=C(C=S)N=C | C=C=C1C=[S+]C[N-]1 | 0.96 ± 0.09
C=C=C1CCO/C1=N/O | C=C1[OH+][N-]C2=C1CCO2 | 1.44 ± 0.03
C=CC[C@H](Cl)[C@H](Cl)SCl | [CH2-]C1CC(Cl)C(Cl)[S+]1Cl | 1.93 ± 0.09
CP(C)CN=[N+]=[N-] | CP1(C)=NN=NC1 | -0.01 ± 0.02
CS(=O)CN=[N+]=[N-] | CS1(=O)=NN=NC1 | 0.89 ± 0.02
C=C/C(F)=C1\BN=CNN1 | FC1=CC[BH-]2N=CN[NH+]=C21 | 0.03 ± 0.03
O=C=CCC1=NCN2CC12 | [O-]C1=CCC2=[N+]1CN1CC21 | 0.28 ± 0.03